Calculated reactions (gas phase, electronic energies; relative to separate molecules; from a machine-learned potential, ±4 kJ/mol)

From C=C(P)C1=CC1.CC1=C(O)N(C)N1F

| product | barrier (kJ/mol) |
|---|---|
| CN1N(F)[C@]2(C)CC(P)=C3C[C@H]3[C@]12O | 100 |
| CC1=C(OCC(P)C2=CC2)N(C)N1F | 221 |